Calculated reaction energies (gas phase, electronic energies; products apart; closed-shell steps only; machine-learned potential, ±0.03 eV)

Reactant: COC[C@H](SC)[C@@H](C)P
Product: CO/C=C/C(C)P.CS
Reaction energy: +0.86 eV

Reactant: COC[C@H](SC)[C@@H](C)P
Product: CC=P.COC[CH-][SH+]C
Reaction energy: +3.40 eV

Reactant: COC[C@H](SC)[C@@H](C)P
Product: C.COCC(C=P)SC
Reaction energy: +0.89 eV

Reactant: COC[C@H](SC)[C@@H](C)P
Product: CO[C@](C)(SC)[C@@H](C)P
Reaction energy: -0.15 eV